Isomers by computed energy, eV (gas phase, no zero-point energy; best shapes found; from a machine-learned potential)

| isomer | energy |
|---|---|
| C=C/C=N/CC(=O)C(N)SC | 0.00 |
| C=C/C=N\CC(=O)C(N)SC | 0.29 ± 0.03 |
| CSC(N)C(=O)CN1C=CC1 | 0.94 ± 0.03 |
| CS[C@@H](N)[C@@H]1CN2C=C[C@H]2O1 | 0.96 ± 0.03 |
| C=C(O[C@@H]1C=NC1)[C@@H](N)SC | 1.32 ± 0.03 |

| isomer | energy |
|---|---|
| COC/[NH+]=C/CS | 0.00 |
| COC[NH2+]C1CS1 | 0.29 ± 0.02 |
| C=C(S)[NH2+]COC | 0.47 ± 0.02 |

| isomer | energy |
|---|---|
| C/N=C1\C=C(F)C(CN)SS1 | 0.00 |
| C/N=C\C=C(/F)SS/C=C/N | 0.65 ± 0.03 |
| CN=C=C[C@@]1(F)SS[C@@H]1CN | 0.99 ± 0.03 |
| CN=C=CC1(F)C(CN)S1=S | 1.57 ± 0.03 |

| isomer | energy |
|---|---|
| CC(=N)CN(C)C | 0.00 |
| C/N=C/C(C)NC | 0.15 ± 0.02 |
| CC(C=N)N(C)C | 0.24 ± 0.02 |
| C/C=N/CN(C)C | 0.34 ± 0.02 |
| C=CC(N)N(C)C | 0.41 ± 0.02 |
| C[C@@H]1N[C@H]1N(C)C | 0.72 ± 0.02 |
| C[C-]1[NH2+]C1N(C)C | 2.88 ± 0.02 |

| isomer | energy |
|---|---|
| OC1CNCOCO1 | 0.00 |
| C=NCC(O)OCO | 0.38 ± 0.03 |
| O=CCNCOCO | 0.41 ± 0.02 |
| O/C=C/NCOCO | 0.71 ± 0.02 |

| isomer | energy |
|---|---|
| CSNc1ncccc1C | 0.00 |
| CS/N=C1\N=CCC=C1C | 0.85 ± 0.03 |
| CS/N=C1\N[C]CC=C1C | 2.41 ± 0.03 |

| isomer | energy |
|---|---|
| CCOC#CCC(C)=O | 0.00 |
| CCOC#CCCC=O | 0.25 ± 0.02 |
| CCOC#C/C=C/CO | 0.66 ± 0.02 |
| CCOC#C/C=C\CO | 0.66 ± 0.02 |
| CCOC1=C2CC2OC1 | 1.20 ± 0.02 |
| CCOC#CCC1CO1 | 1.23 ± 0.02 |

| isomer | energy |
|---|---|
| CC1=C(F)[BH2-][O+]=C1 | 0.00 |
| BOC1(F)C=C1C | 1.15 ± 0.02 |
| CC1=C[O+]2[BH2-]C12F | 2.23 ± 0.02 |

| isomer | energy |
|---|---|
| CC(=N)C/C=C1/CCCN1 | 0.00 |
| C=C(N)C/C=C1/CCCN1 | 0.12 ± 0.03 |
| C[C@@]1(N)C[C@H]1C1=CCCN1 | 0.69 ± 0.03 |
| C=N/C(=C\CC(=C)N)CC | 0.85 ± 0.03 |

| isomer | energy |
|---|---|
| COP1COCC1C(C)=O | 0.00 |
| CO[C@@](C)(O)[C@H]1COC=P1 | 0.74 ± 0.03 |
| CO[C@@]1(C)OC=P[C@@H]1CO | 0.83 ± 0.03 |
| CO[C@@]1(C)O[C@@H]2OC[C@H]1P2 | 0.87 ± 0.03 |
| C=C(OC)[C@H]1CO[C@@H](O)P1 | 1.13 ± 0.03 |